Easiest computed reactions found for CC(=O)F, by partner (electronic energies, gas phase; reactants and products apart; closed-shell steps only)

| partner | products | barrier (kJ/mol) | reaction energy (kJ/mol) |
|---|---|---|---|
| hydroxyborane | CC(F)OBO | 79 ± 2 | -175 ± 2 |
| trimethylamine | CC(=O)CN(C)C.F | 276 ± 2 | +16 ± 2 |
| 2-methoxybutadiene | COC1=CCOC(C)(F)C1 | 123 ± 3 | -66 ± 3 |
| methyl hydroperoxide | COOC(C)=O.F | 129 ± 2 | -26 ± 2 |
| isoprene | CC1=CCC(C)(F)OC1 | 146 ± 3 | -67 ± 3 |
| borane | C/C=[O+]\[BH2-]F | 37 ± 2 | -185 ± 1 |
| methylborane | CBF.CC=O | 50 ± 2 | -148 ± 2 |
| performic acid | CC(=O)OOC=O.F | 151 ± 2 | -13 ± 2 |
| dimethylamine | CC(=O)N(C)C.F | 61 ± 2 | -43 ± 2 |
| formic acid | CC(O)(F)OC=O | 58 ± 2 | -15 ± 2 |